Loss of chloride, calculated (electronic energies, gas phase; relative to separate molecules; products in contact; closed-shell steps only; from a machine-learned potential, ±0.6 kcal/mol)

(barrier, reaction energy; kcal/mol)
CC(S)=C(N)N.NC1(N)CC1Cl → CC(S)C(N)=[NH2+].NC1(N)C=C1.[Cl-]: 47.4, +11.8
C[C@@H](N)[C@@](Cl)(BO)CO → CC(=[NH2+])C(BO)CO.[Cl-]: 47.4, +9.8
CC[C@@H](Cl)C[C@@](C)(N)O → CC/C=C/C(C)([NH3+])O.[Cl-]: 64.1, +9.9
C[C@@H](N)C[C@](C)(N)Cl → C/C(N)=C/C(C)[NH3+].[Cl-]: 68.5, +4.3